Calculated relative energies of isomers, kcal/mol (gas phase, no zero-point energy; best shapes found; ±0.6 kcal/mol)

isomer,energy
C/C=C(\N)C(=O)C=C1CC1,0.0
CC1CCC#CC(O)=C1N,16.2
CC1C(N)=C(O)C1=C1CC1,19.2
C/C=C(\N)C(O)=C=C1CC1,27.4

isomer,energy
CN/C=C(N)\C=N\N,0.0
CNC/C(N)=C/N=N,3.9
C/N=C/C(N)=C\NN,4.1

isomer,energy
C[C@H]1CC(N)=C[C@@H](N)C1,0.0
CC(C)CC(=N)/C=C/N,11.0
CC(C)/C=C(N)\C=C\N,15.6
CC(C)=C/C(N)=C\CN,20.0
CC(C)[C@H]1C(=N)C[C@H]1N,23.4

isomer,energy
C[C@@]1(N=O)OC[C@H](S)C1=O,0.0
C=C(OCC=S)/C(O)=N/O,5.5
C=C1OC[C@H](S)[C@]1(O)N=O,7.7
C=C(O/C=C/S)/C(O)=N\O,11.9
C[C@]12OC[C@H](S1)[C@]2(O)N=O,13.0
C/C(OCC=S)=C(/O)N=O,15.7
C[C@]12OC[C@H](S)[C@@]1(N=O)O2,17.1
C=C1OCC2S[NH+]([O-])C12O,19.8
C#COCC(S)/C(O)=N/O,29.5

isomer,energy
CC[C@H](C)N[C@](C)(O)C=O,0.0
COC(C)(C=O)NC(C)C,14.5
COC(C=O)CNC(C)C,19.4

isomer,energy
CC1(C)CNCCC1=O,0.0
CC1(C)CNCC=C1O,10.6
C=NCCC(O)=C(C)C,25.2
C=CC(O)C(C)(C)C=N,25.3
CC(C)CNCC=C=O,26.9
C=NC/C=C(/O)C(C)C,29.6

isomer,energy
COP1SCCC1C,0.0
CC/C(C)=[P+](\[O-])SC,14.8
C=C(C)P(OC)SC,18.7
C=C1C[PH]1(OC)SC,73.3

isomer,energy
C/N=C/N(C)PN,0.0
CN(C)/C=N/PN,0.8
CN(C)C/N=P\N,4.5

isomer,energy
C#C/C=C/CC(C)=S,0.0
C#CCC1CC(=C)S1,1.7
C=C1CC2=CC(C1)S2,20.9
C#CCC1C=C([CH2-])[SH+]1,72.0

isomer,energy
C[C@H](F)C(=O)[C@@](C)(O)N=O,0.0
C/C(F)=C(\O)C(C)(O)N=O,8.0
C[C@H](F)[C@]1(O)O[C@@]1(C)N=O,16.8